Lowest calculated barriers found (electronic energies, gas phase; reactants and products apart)

# NOC(N)C1=NON1.SC=C1CCC1

| product | barrier (kJ/mol) | reaction energy (kJ/mol) |
|---|---|---|
| NO[C@@H](N)C1([C@H](S)C2=CCC2)NON1 | 150 ± 4 | -23 ± 4 |
| NO[C@@H](N)C1=NON1[C@@H](S)C1CCC1 | 205 ± 4 | -93 ± 4 |
| NO[C@@H](N)C1=NON1[C@H](S)C1CCC1 | 213 ± 4 | -105 ± 4 |

---

# C#N.CC(=O)N[SiH2]Cl

| product | barrier (kJ/mol) | reaction energy (kJ/mol) |
|---|---|---|
| C/C(=N\[SiH2]Cl)OC=N | 127 ± 2 | 43 ± 2 |
| C=C(N[SiH2]Cl)OC=N | 184 ± 2 | 75 ± 2 |
| C=N[SiH](Cl)NC(C)=O | 193 ± 2 | -104 ± 2 |
| C=NOC(=C)N[SiH2]Cl | 298 ± 2 | 220 ± 2 |

---

# N=CNC1=C(CN)C1

| product | barrier (kJ/mol) | reaction energy (kJ/mol) |
|---|---|---|
| N/C=N/C1=C(CN)C1 | 197 ± 2 | -9 ± 2 |
| C=C(/C=N\C=N)CN | 300 ± 2 | -102 ± 2 |
| CC(=C=NC=N)CN | 304 ± 3 | -79 ± 2 |
| C=C1C=C1NC=N.N | 312 ± 2 | 68 ± 2 |
| C=N.N=CNC1=CC1 | 343 ± 2 | 109 ± 2 |

---

# CC1=C(N)CN(C)CS1

| product | barrier (kJ/mol) | reaction energy (kJ/mol) |
|---|---|---|
| [CH2-]/[N+](C)=C\C(N)=C(\C)S | 213 ± 3 | 168 ± 3 |
| CC(=S)C(=N)CN(C)C | 262 ± 3 | 63 ± 3 |
| CC1SCN(C)CC1=N | 303 ± 3 | 10 ± 3 |
| CC1=C([NH3+])[CH-]N(C)CS1 | 325 ± 3 | 248 ± 3 |

---

# O/C=C1/CC=CC1O

| product | barrier (kJ/mol) | reaction energy (kJ/mol) |
|---|---|---|
| O.O=CC1=CC=CC1 | 124 ± 1 | -4 ± 1 |
| O=C[C@@H]1CC=C[C@H]1O | 278 ± 1 | -12 ± 1 |
| O.OC=C1C=CC=C1 | 289 ± 2 | 18 ± 1 |
| O.O/C=C1\C=C=CC1 | 385 ± 1 | 313 ± 8 |

---

# FB(F)F.[SiH3]Cl

| product | barrier (kJ/mol) | reaction energy (kJ/mol) |
|---|---|---|
| FBF.F[SiH2]Cl | 103 ± 2 | -8 ± 2 |
| FB(F)Cl.F[SiH3] | 111 ± 2 | 29 ± 2 |
| F.FB(F)[SiH2]Cl | 278 ± 2 | 166 ± 2 |

---

# CN.[SiH3][SiH2]Cl

| product | barrier (kJ/mol) | reaction energy (kJ/mol) |
|---|---|---|
| CN[SiH3].[SiH3]Cl | 120 ± 1 | -45 ± 2 |
| CN[SiH2]Cl.[SiH4] | 150 ± 2 | -71 ± 1 |
| CN[SiH]([SiH3])Cl.[H][H] | 168 ± 1 | -50 ± 1 |
| C[NH2+][SiH2][SiH2-].Cl | 182 ± 2 | 195 ± 2 |

---

# FC(F)(F)O[SiH2]Cl.O=CO

| product | barrier (kJ/mol) | reaction energy (kJ/mol) |
|---|---|---|
| O=CCl.O[SiH2]OC(F)(F)F | 161 ± 3 | 34 ± 3 |
| O=CO[SiH](Cl)OC(F)(F)F.[H][H] | 175 ± 3 | -78 ± 3 |
| O=C(F)F.O=CF.O[SiH2]Cl | 256 ± 3 | 58 ± 3 |